Easiest reactions found, calculated (electronic energies, gas phase; relative to separate molecules; products apart, ions in contact; closed-shell steps only)

reactant: CC[C@@]1(C)OC=C[C@H]1C
product: CC/C(C)=C(\C)CC=O
reaction energy: 4 ± 1 kcal/mol
barrier: 66 ± 1 kcal/mol

reactant: CC[C@@]1(C)OC=C[C@H]1C
product: C=C(CC)C(C)CC=O
reaction energy: 6 ± 1 kcal/mol
barrier: 71 ± 1 kcal/mol

reactant: C1=C(C2=NC2)N1.CN1NN1CS
product: C1[N-]/C1=C1/CN1.CN1N=[N+]1CS
reaction energy: 7 ± 2 kcal/mol
barrier: 30 ± 2 kcal/mol

reactant: N#CC(=O)[C@]1(N=O)[C@@H]2O[C@@H]21
product: N#CC(=O)C1=NOC1C=O
reaction energy: -60 ± 1 kcal/mol
barrier: 9 ± 1 kcal/mol

reactant: N#CC(=O)[C@]1(N=O)[C@@H]2O[C@@H]21
product: N#CC(=O)/C(=C/C=O)N=O
reaction energy: -57 ± 1 kcal/mol
barrier: 13 ± 1 kcal/mol

reactant: C=C1[C@@H](C)CO[C@@]1(C)O
product: C=C(C(C)=O)C(C)CO
reaction energy: 2 ± 1 kcal/mol
barrier: 44 ± 1 kcal/mol

reactant: C=C1[C@@H](C)CO[C@@]1(C)O
product: C=C1OCC(C)C1=C.O
reaction energy: 17 ± 1 kcal/mol
barrier: 62 ± 1 kcal/mol

reactant: C=C1[C@@H](C)CO[C@@]1(C)O
product: CC1=C(CO)C(C)CO1
reaction energy: 4 ± 1 kcal/mol
barrier: 62 ± 1 kcal/mol

reactant: C=C1[C@@H](C)CO[C@@]1(C)O
product: C=CC(C)COC(C)=O
reaction energy: -6 ± 1 kcal/mol
barrier: 78 ± 1 kcal/mol

reactant: C=C1[C@@H](C)CO[C@@]1(C)O
product: C/C(O)=C(\C)C(C)C=O
reaction energy: 2 ± 1 kcal/mol
barrier: 80 ± 1 kcal/mol

reactant: C[SiH2]/C(F)=C\N
product: C[SiH2]C(F)C=N
reaction energy: 1 ± 1 kcal/mol
barrier: 60 ± 1 kcal/mol

reactant: C[SiH2]/C(F)=C\N
product: C/[SiH]=C(/F)C=N.[H][H]
reaction energy: 51 ± 1 kcal/mol
barrier: 61 ± 1 kcal/mol

reactant: C[SiH2]/C(F)=C\N
product: C.N=CC(F)=[SiH2]
reaction energy: 47 ± 1 kcal/mol
barrier: 68 ± 1 kcal/mol

reactant: C[SiH2]/C(F)=C\N
product: C[SiH2]C1(F)CN1
reaction energy: 13 ± 1 kcal/mol
barrier: 77 ± 1 kcal/mol

reactant: CCC(O)(F)C(=C=N)OC
product: CCC(=O)C(=C=N)OC.F
reaction energy: 5 ± 1 kcal/mol
barrier: 37 ± 1 kcal/mol

reactant: CCC(O)(F)C(=C=N)OC
product: CCC(=O)F.COC#CN
reaction energy: 22 ± 1 kcal/mol
barrier: 46 ± 1 kcal/mol

reactant: CCC(O)(F)C(=C=N)OC
product: CC/C(F)=C(\C#N)OC.O
reaction energy: -6 ± 1 kcal/mol
barrier: 55 ± 1 kcal/mol

reactant: CCC(O)(F)C(=C=N)OC
product: CC[C@@](O)(F)[C@@]1(OC)C=N1
reaction energy: 7 ± 1 kcal/mol
barrier: 63 ± 1 kcal/mol

reactant: CSN(O)c1cnn(C)c1
product: CS/N=C1\C=NN(C)C1O
reaction energy: -19 ± 1 kcal/mol
barrier: 35 ± 1 kcal/mol

reactant: CSN(O)c1cnn(C)c1
product: C=S.CN1C/C(=N\O)C=N1
reaction energy: 28 ± 1 kcal/mol
barrier: 46 ± 1 kcal/mol

reactant: CSN(O)c1cnn(C)c1
product: CS.Cn1cc(N=O)cn1
reaction energy: 13 ± 1 kcal/mol
barrier: 46 ± 2 kcal/mol

reactant: CSN(O)c1cnn(C)c1
product: CSN([O-])C1=CN=[N+](C)C1
reaction energy: 19 ± 1 kcal/mol
barrier: 46 ± 1 kcal/mol

reactant: CSN(O)c1cnn(C)c1
product: CSN=O.Cn1cccn1
reaction energy: 9 ± 1 kcal/mol
barrier: 79 ± 1 kcal/mol

reactant: CO[C@@]12COCS[C@H]1C2
product: COC1C=CSCOC1
reaction energy: -39 ± 1 kcal/mol
barrier: 29 ± 1 kcal/mol

reactant: CO[C@@]12COCS[C@H]1C2
product: COC1=CCSCOC1
reaction energy: -41 ± 1 kcal/mol
barrier: 31 ± 1 kcal/mol

reactant: CO[C@@]12COCS[C@H]1C2
product: COC1=COCSCC1
reaction energy: -41 ± 1 kcal/mol
barrier: 34 ± 1 kcal/mol

reactant: CO[C@@]12COCS[C@H]1C2
product: C1=C2COCSC12.CO
reaction energy: 13 ± 1 kcal/mol
barrier: 65 ± 1 kcal/mol